Isomers, calculated energies in kJ/mol (gas phase, no zero-point energy; best shapes found; ±3 kJ/mol)

isomer,energy
CCC(C)(C)C(=O)C#N,0
CC1(C)CCC1C#[N+][O-],247
CC1C(=C=NO)C1(C)C,334
CCC1(C)CC1=C=NO,339
CCC(C)(C)C#CN=O,364